Hydrogen shift: 6 computed examples (gas phase, no zero-point energy; closed-shell steps only)

(reaction energy, barrier; kcal/mol)
CN1NCC(=C=O)P1 → CN1[NH2+]CC([C-]=O)=P1: +41 ± 1, 49 ± 1
CC1[SiH2]CC=N/C1=C\O → CC1[SiH-]CCN=C1C=[OH+]: +44 ± 2, 66 ± 2
O=C[C@@]12CN[C@@H]1C2 → O=C[C@]12[CH-][C@H]1[NH2+]C2: +56 ± 1, 66 ± 1
CC1C(=O)OCON1C → CC1C(=O)O[CH-]O[NH+]1C: +67 ± 1, 68 ± 1
C1CNC2(C1)COC2 → [CH-]1OCC12CCC[NH2+]2: +71 ± 1, 72 ± 1
CC1=NC(=C=O)CS1 → CC1[N-]C(=C=O)C=[S+]1: +41 ± 2, 78 ± 1